Loss of chloromethane, calculated barrier and reaction energy (gas phase, no zero-point energy; products apart; closed-shell steps only; machine-learned potential)

(barrier, reaction energy; kcal/mol)
CC/C(=C/N)C(O)CCl → CC/C(C=N)=C/O.CCl: 70.5 ± 0.7, 12.4 ± 0.6
CCC(C)(N)/C(O)=N/OCCl → CCC(C)(N)C(=O)N=O.CCl: 70.9 ± 2.1, 36.7 ± 2.1
CC(O)=C=C(C)CCl → CC#CC(C)=O.CCl: 77.7 ± 0.6, 13.0 ± 0.6
C[C@H](N)/C(=C/O)[C@@H](Cl)CCl → CC(N)/C(C=O)=C\Cl.CCl: 64.9 ± 0.7, 11.7 ± 0.7
CO/C(CBr)=C(\F)CCCl → C=C(F)/C(=C/Br)OC.CCl: 78.6 ± 2.1, 23.7 ± 0.7
C[C@H](N)/C(=C/O)[C@@H](Cl)CCl → CC(N)/C(C=O)=C/Cl.CCl: 68.6 ± 0.7, 12.8 ± 0.7
CC/C(=C/N)C(O)CCl → CC/C(C=N)=C\O.CCl: 60.3 ± 0.6, 17.6 ± 0.6
COC(F)(Cl)CO → CCl.O=C(F)CO: 67.4 ± 0.5, -3.3 ± 0.5